Isomers, calculated energies in kJ/mol (electronic energies, gas phase; best shapes found; ±1.5 kJ/mol)

CC1CC(=O)CC(=O)O1 < CC1CC(O)=CC(=O)O1 < CC(O)CC(=O)C=C=O < CC(O)/C=C(/O)C=C=O < CC(O)/C=C(\O)C=C=O < CC(O)CC(O)=C=C=O < C[C@H](O)[C@H]1O/C1=C/C=O
0, 14, 92, 169, 179, 181, 234